Calculated barriers (electronic energies, gas phase)

From CC/C(C)=C(/N)OC
→ CCC(C)(C)C(N)=O: Ea = 50 ± 2 kcal/mol
→ CCC(C)=C=N.CO: Ea = 59 ± 1 kcal/mol
→ CCC(C)C(=N)OC: Ea = 60 ± 1 kcal/mol